Isomers by computed energy, eV (electronic energies, gas phase; best shapes found; from a machine-learned potential, ±0.02 eV)

isomer,energy
C/P=C/C1=NC(=O)CO1,0.00
C/P=C\C1=NC(=O)CO1,0.00
CP12=CC13OCC(=O)N32,0.30

isomer,energy
C=C=C1C=CC=[O+]C1O,0.00
C#CC1(CO)C=CC=[O+]1,0.75
C#CCC1=[O+]C=CC1O,1.22